Computed reactions and their energies (electronic energies, gas phase; closed-shell steps only; from a machine-learned potential, ±0.6 kcal/mol)

C=C1N=C(C)/C1=N/C
→ C=NC1=C(C)N=C1C: ΔE 29 kcal/mol
→ C=C1/C(=N\C)C2CN12: ΔE 21 kcal/mol
→ C=C1NC(=C)C1=NC: ΔE 4 kcal/mol
→ C=NC1=C(C)NC1=C: ΔE 8 kcal/mol